Lowest calculated barriers found (gas phase, electronic energies; reactants and products apart; from a machine-learned potential)

reaction, barrier, reaction energy (kJ/mol)
BC.O=[N+]([O-])/C=C/[N+](=O)[O-] >> CBO/[N+]([O-])=C\C[N+](=O)[O-]  43 ± 3  -246 ± 3
BC.O=[N+]([O-])/C=C/[N+](=O)[O-] >> O=[N+]([O-])/C=C/N1OC[BH2-][OH+]1  184 ± 9  -41 ± 3
BC.COC/C=C/[N+](=O)[O-] >> CBC(CCOC)[N+](=O)[O-]  0 ± 3  -158 ± 3
BC.COC/C=C/[N+](=O)[O-] >> C[BH2-][O+](C)C/C=C/ON=O  249 ± 3  -61 ± 3
BC.O=[N+]([O-])/C=C\OC(F)(F)F >> CBC(C[N+](=O)[O-])OC(F)(F)F  22 ± 4  -169 ± 4
BC.C#C/C=C/[N+](=O)[O-] >> C#CC/C=[N+](/[O-])OBC  42 ± 3  -206 ± 3
BC.C#C/C=C/[N+](=O)[O-] >> BC(C)C#C/C=[N+](/[O-])O  162 ± 3  -61 ± 3
O=[N+]([O-])/C=C/c1ccc(C(F)(F)F)cc1.O=[N+]([O-])O >> O=[N+]([O-])[C@@H]1ON(O)O[C@H]1c1ccc(C(F)(F)F)cc1  142 ± 6  -26 ± 6
C=C[N+](=O)[O-].O=[N+]([O-])O >> O=[N+]([O-])C1CON(O)O1  137 ± 3  -33 ± 3
CS/C=C\[N+](=O)[O-].O=COO >> CS(=O)/C=C\[N+](=O)[O-].O=CO  80 ± 3  -168 ± 3
CS/C=C\[N+](=O)[O-].O=COO >> CS[C@@H]1O[C@@H]1[N+](=O)[O-].O=CO  83 ± 3  -179 ± 3
O=[N+]([O-])/C=C\S.P >> ON(/C=C\S)OP  149 ± 9  -28 ± 2
O=[N+]([O-])/C=C/[N+](=O)[O-].P >> [O-][N+]([O-])=CC=[N+]1O[PH3]O1  104 ± 3  -34 ± 3
O=[N+]([O-])/C=C/[N+](=O)[O-].P >> [O-][N+]([O-])=C/C=[N+](\O)OP  137 ± 9  -56 ± 3
COC/C=C\[N+](=O)[O-].P >> COC/C=C\N1O[PH3]O1  134 ± 3  -8 ± 3
COC/C=C\[N+](=O)[O-].P >> COC/C=C\N(O)OP  162 ± 9  -36 ± 3
COC/C=C\[N+](=O)[O-].P >> COC/C=C\N=O.O=[PH3]  187 ± 9  -85 ± 3
O=[N+]([O-])/C=C/[SiH3].P >> [SiH3]/C=C/N1O[PH3]O1  122 ± 2  -12 ± 2
O=[N+]([O-])/C=C/[SiH3].P >> [O-]/[N+](O)=C/C([SiH3])P  147 ± 2  -53 ± 2
O=[N+]([O-])/C=C/[SiH3].P >> ON(/C=C/[SiH3])OP  151 ± 9  -44 ± 2
O=[N+]([O-])/C=C/[SiH3].P >> O=[N+]([O-])C(P)C[SiH3]  183 ± 9  -104 ± 2
O=[N+]([O-])/C=C/[SiH3].P >> O=N/C=C/[SiH3].O=[PH3]  227 ± 2  -85 ± 2
O=[N+]([O-])/C=C/CO.P >> OC/C=C/N(O)OP  156 ± 9  -34 ± 2
O=[N+]([O-])/C=C/CO.P >> O=N/C=C/CO.O=[PH3]  184 ± 9  -80 ± 2